Reactions found by calculation (gas phase, no zero-point energy; products apart; ±0.6 kcal/mol)

reactant: C=C1CC/C(=C/[CH3:1])C1=[O:2]
product: C=C1CCC(C=[CH2:1])=C1[OH:2]
bonds: broken C1-H3; formed O2-H3
barrier: 32 kcal/mol
reaction energy: 5 kcal/mol

reactant: CSN(P)C(N[OH:2])=[CH2:1]
product: CS/[N+](P)=C(\N[O-:2])[CH3:1]
bonds: broken O2-H3; formed C1-H3
barrier: 27 kcal/mol
reaction energy: -2 kcal/mol

reactant: CSN(C(NO)=[CH2:1])[PH2:2]
product: CS/[N+](=C(\NO)[CH3:1])[PH-:2]
bonds: broken P2-H3; formed C1-H3
barrier: 33 kcal/mol
reaction energy: 15 kcal/mol

reactant: ONC(=[CH2:1])[N:2](P)[S:3][CH3:4]
product: ON/C([CH3:1])=[N:2]/P.[S:3]=[CH2:4]
bonds: broken N2-S3, C4-H5; formed C1-H5
barrier: 41 kcal/mol
reaction energy: 6 kcal/mol

reactant: CSN(P)C(=[CH2:1])[NH:2]O
product: CSN(P)/C([CH3:1])=[N:2]\O
bonds: broken N2-H3; formed C1-H3
barrier: 53 kcal/mol
reaction energy: -15 kcal/mol

reactant: C=C(NO)[N:1](P)[S:2][CH3:3]
product: C=C(NO)[NH:1]P.[S:2]=[CH2:3]
bonds: broken N1-S2, C3-H4; formed N1-H4
barrier: 62 kcal/mol
reaction energy: 17 kcal/mol